Isomers, calculated energies in kJ/mol (gas phase, no zero-point energy; best shapes found; ±3 kJ/mol)

| isomer | energy |
|---|---|
| O=C(OCCO)C(=S)CCO | 0 |
| O=C(OCCO)C1(S)CCO1 | 40 |
| OCCO[C@@]1(O)S[C@]12CCO2 | 137 |